Loss of hydrogen sulfide: 11 computed examples (electronic energies, gas phase; closed-shell steps only; ±0.6 kcal/mol)

barrier in kcal/mol
C=CC(S)=C=C(N)CS → C=CC#CC(=N)CS.S: 42.3
CC1(C(S)S)CNOCN1 → CC1(C=S)CNOCN1.S: 52.8
COC[C@@H](C)[C@H](N)[C@@H](O)S → COC[C@@H](C)[C@H](N)C=O.S: 47.5
CC(C)(S)CCO → C=C(C)CCO.S: 65.5
CCC(N)(S)SC → C/C=C(\N)SC.S: 39.1
CSC(O)(S)C(N)=C=O → CSC(=O)C(N)=C=O.S: 37.8
CCC(N)(S)SC → CCC(=N)SC.S: 44.3
C/C(N)=C(\C(C)C)C(S)Cl → CC(=N)/C(=C\Cl)C(C)C.S: 37.2
CC1=NC(C)(C)C1(O)S → CC1=NC(C)(C)C1=O.S: 45.2
CC(C)(S)CCO → CC(C)=CCO.S: 66.1
CC[C@@H]1[C@H](C)/C(=N\C)[C@@]1(O)S → CC[C@H]1C(=O)/C(=N/C)[C@H]1C.S: 49.1